Computed reactions, easiest found (gas phase, electronic energies; products apart)

Start: C=CC(CCO)O/C=C/CC

| product | reaction energy (eV) | barrier (eV) | kind |
|---|---|---|---|
| CCC(C=O)C/C=C/CCO | -0.69 ± 0.02 | 1.47 ± 0.02 | [3,3] sigmatropic shift |
| C/C=C/CCO.CCC=C=O | 0.22 ± 0.02 | 2.15 ± 0.02 |  |
| C/C=C/O/C=C/CC.C=CO | 0.85 ± 0.02 | 2.66 ± 0.02 |  |

Start: C=CC(CCl)O/C=C/SC

| product | reaction energy (eV) | barrier (eV) | kind |
|---|---|---|---|
| CSC(C=O)C/C=C/CCl | -0.76 ± 0.03 | 1.27 ± 0.03 | [3,3] sigmatropic shift |
| C=C/C=C/Cl.CSCC=O | 0.17 ± 0.03 | 2.02 ± 0.03 |  |
| C/C=C\CCl.CSC=C=O | 0.24 ± 0.03 | 2.23 ± 0.03 |  |
| C=C[C-](CCl)/[O+]=C\CSC | 1.66 ± 0.03 | 2.30 ± 0.03 | [1,4] hydrogen shift |
| CSC1CC=C(CCl)OC1 | -1.05 ± 0.03 | 2.74 ± 0.03 |  |

Start: C=CC(O/C=C/C=O)C(F)(F)F

| product | reaction energy (eV) | barrier (eV) | kind |
|---|---|---|---|
| O=CC(C=O)C/C=C/C(F)(F)F | -0.57 ± 0.04 | 1.43 ± 0.04 | [3,3] sigmatropic shift |
| O=CC(C=O)C/C=C\C(F)(F)F | -0.51 ± 0.04 | 1.50 ± 0.04 | [3,3] sigmatropic shift |
| C/C=C/C(F)(F)F.O=C=CC=O | -0.02 ± 0.04 | 2.03 ± 0.04 |  |
| C/C=C\C(F)(F)F.O=C=CC=O | 0.08 ± 0.04 | 2.12 ± 0.04 |  |
| C=C=CC(F)(F)F.O=CCC=O | 1.02 ± 0.04 | 2.68 ± 0.04 |  |
| O=CC1CC=C(C(F)(F)F)OC1 | -0.83 ± 0.04 | 2.91 ± 0.04 |  |
| O=CC(C=O)[C@@H]1C[C@@H]1C(F)(F)F | -0.33 ± 0.04 | 3.09 ± 0.04 |  |

Start: C=CC(O/C=C\[SiH3])c1ccc(Cl)cc1

| product | reaction energy (eV) | barrier (eV) | kind |
|---|---|---|---|
| C=C/C=C1\C=CC(Cl)=C[C@@H]1[C@H]([SiH3])C=O | 0.41 ± 0.04 | 1.62 ± 0.04 | [3,3] sigmatropic shift |
| C=CC(=O)c1ccc(Cl)cc1.C=C[SiH3] | 0.17 ± 0.04 | 2.96 ± 0.04 |  |

Start: C=CCO/C=C/C=O

| product | reaction energy (eV) | barrier (eV) | kind |
|---|---|---|---|
| C=CCC(C=O)C=O | -0.44 ± 0.01 | 1.55 ± 0.01 | [3,3] sigmatropic shift |

Start: C#CC(C=C)O/C=C/[Si](C)(C)C

| product | reaction energy (eV) | barrier (eV) | kind |
|---|---|---|---|
| C=CC=C=CC(C=O)[Si](C)(C)C | -1.04 ± 0.04 | 1.46 ± 0.04 | [3,3] sigmatropic shift |